Computed reactions, easiest found (gas phase, no zero-point energy; closed-shell steps only; machine-learned potential)

**C#CCc1cccc2ccccc12**
→ C1=CC2C=Cc3ccccc3C2=C1: ΔE = -12.3 ± 0.6 kcal/mol, activation energy 68.7 ± 0.5 kcal/mol
→ C#C[C@@H]1[C@H]2C=Cc3ccccc3[C@@H]12: ΔE = +24.8 ± 0.5 kcal/mol, activation energy 71.5 ± 2.1 kcal/mol